Loss of ethanol: 6 computed examples (gas phase, electronic energies; closed-shell steps only; from a machine-learned potential)

(barrier; kcal/mol)
CCOC(S)NOCCN>>CCO.NCCO/N=C\S  58 ± 1
CCOC(S)NOCCN>>CCO.NCCONC=S  45 ± 1
CCOC/C(CC)=C(\O)CC>>C=C(CC)C(=O)CC.CCO  32 ± 1
CCON1CC(OC)=NP1C>>CCO.COc1cnp(C)n1  46 ± 2
C=C(Cl)C(N)OCC>>C=C(Cl)C=N.CCO  58 ± 1
CCO[C@H](N)[C@@H]1[C@@H](F)[C@@H]1Cl>>CCO.N=C[C@@H]1[C@@H](F)[C@@H]1Cl  58 ± 1